Isomers, calculated energies in eV (electronic energies, gas phase; best shapes found; ±0.02 eV)

| isomer | energy |
|---|---|
| CC1=CC(=O)C(C)CC1 | 0.00 |
| C=C1C=C(O)C(C)CC1 | 0.52 |
| CC1=CC(O)=C(C)CC1 | 0.56 |
| C=C1CC[C@@H]2C[C@H]1[C@@H]2O | 1.18 |
| C=C(C=C=O)CCCC | 1.30 |

| isomer | energy |
|---|---|
| CC(C[SiH2]Cl)C(=O)O | 0.00 |
| CC(C[SiH2]O)C(=O)Cl | 0.45 |
| CCC[SiH2]OC(=O)Cl | 0.51 |
| C[C@@H]1C[SiH2]O[C@@]1(O)Cl | 0.61 |

| isomer | energy |
|---|---|
| CC1CC(=N)C(=O)O1 | 0.00 |
| N[C@]12C[C@H](C1)OC2=O | 0.82 |
| C=COC(=O)C(=C)N | 0.90 |
| N=C1CC(O[C]O)C1 | 2.91 |

| isomer | energy |
|---|---|
| CC[C@@]1(C)CCO[C@H]1O | 0.00 |
| CCC1CCOCOC1 | 0.60 |
| C=C(CC)CCOCO | 0.97 |
| CC[C@@H]1C[C@@H]1COCO | 1.27 |